Easiest reactions found, calculated (gas phase, electronic energies; reactants and products apart)

Reactions of NC1=C(F)CP1.O=c1onns1

| product | barrier (kJ/mol) | reaction energy (kJ/mol) |
|---|---|---|
| FC1=C([NH2+][S-])PC1.N#N.O=C=O | -29 ± 4 | -248 ± 4 |
| N=C1PC[C@]1(F)[C@@]1(O)ON=NS1 | 167 ± 4 | -24 ± 4 |
| N[C@]1([C@@]2(O)ON=NS2)PC=C1F | 176 ± 4 | -7 ± 4 |

* * *

Reactions of CC(C)(Br)C(=S)OC(=N)N

| product | barrier (kJ/mol) | reaction energy (kJ/mol) |
|---|---|---|
| CC(C)(Br)C(=O)S.N#CN | 101 ± 3 | 36 ± 3 |
| CC(C)(Br)C(=S)OC#N.N | 308 ± 3 | 122 ± 3 |

* * *

Reactions of CNC1N=C(C)CO1

| product | barrier (kJ/mol) | reaction energy (kJ/mol) |
|---|---|---|
| C/N=C/N=C(/C)CO | 179 ± 2 | 35 ± 2 |
| C=N.CC1COC=N1 | 201 ± 2 | 80 ± 2 |
| CN/C=N/C(C)C=O | 202 ± 2 | 6 ± 2 |
| CN.Cc1cocn1 | 209 ± 3 | 22 ± 2 |
| C/N=C\N=C(\C)CO | 226 ± 2 | 56 ± 2 |
| C/N=C/OCC(C)=N | 285 ± 2 | 31 ± 2 |
| C=C1COC(NC)N1 | 319 ± 2 | 48 ± 2 |

* * *

Reactions of C=C1CON1C.NC1=CSCO1

| product | barrier (kJ/mol) | reaction energy (kJ/mol) |
|---|---|---|
| C=C(COC1SCOC1=[NH2+])[N-]C | 98 ± 9 | -29 ± 9 |
| CN1OC[C@]1(C)[C@H]1SCOC1=N | 136 ± 4 | -150 ± 4 |

* * *

Reactions of FC1=NCC1

| product | barrier (kJ/mol) | reaction energy (kJ/mol) |
|---|---|---|
| C=NC(=C)F | 158 ± 2 | -1 ± 2 |
| C=C.N#CF | 263 ± 2 | 109 ± 1 |
| F[C@H]1[C@@H]2CN12 | 355 ± 9 | 113 ± 1 |
| FC1=[NH+][CH-]C1 | 356 ± 2 | 198 ± 2 |
| FN=C1CC1 | 399 ± 8 | 227 ± 2 |

* * *

Reactions of CC[C@]1([C@](C)(P)C=S)CO1

| product | barrier (kJ/mol) | reaction energy (kJ/mol) |
|---|---|---|
| CC[C@]1([C@]2(C)P[C@@H]2S)CO1 | 177 ± 3 | -13 ± 3 |
| C/C=C(\CO)C(C)(P)C=S | 265 ± 3 | -30 ± 3 |
| C=C(P)C1(CC)CO1.C=S | 290 ± 9 | 118 ± 3 |
| CCC(=O)CC(C)(P)C=S | 296 ± 9 | -112 ± 3 |